Isomers by computed energy, kcal/mol (gas phase, electronic energies; best shapes found; machine-learned potential, ±0.6 kcal/mol)

CC1CC(Cl)=NCO1  0.0
CCC/C(Cl)=N\C=O  0.6
C=NC(Cl)CC(C)=O  5.2
C/C=C/C(Cl)=N\CO  15.6
C=CC/C(Cl)=N\CO  20.3